Calculated relative energies of isomers, eV (gas phase, no zero-point energy; best shapes found; ±0.03 eV)

| isomer | energy |
|---|---|
| NC(O)(CBr)C(=O)S | 0.00 |
| NC(Br)(CO)C(O)=S | 0.17 |
| NC(Br)(CO)C(=O)S | 0.18 |
| N[C@]1(Br)CO[C@]1(O)S | 1.07 |

| isomer | energy |
|---|---|
| CC1=C=NC(=O)[C@H](N)[C@H]1C | 0.00 |
| CC1=C=NC(O)=C(N)C1C | 0.55 |
| CC1=C(C)[C@@H](N)[C@]2(O)N=C12 | 1.01 |
| C=C1C2=N[C@@]2(O)[C@H](N)[C@H]1C | 1.05 |